Calculated reaction path (gas phase, electronic energies; ±0.4 kcal/mol)

CC1CC=C1OC=O → C=C/C(=C/C)OC=O (ring opening)

Reactant (Å):
C -0.591 1.230 -1.513
C -0.933 0.190 -0.465
C -1.189 0.722 0.988
C 0.014 -0.098 1.422
C 0.212 -0.535 0.173
O 1.096 -1.351 -0.489
C 2.078 -1.945 0.225
O 2.259 -1.827 1.399
H -0.215 0.762 -2.422
H -1.470 1.818 -1.774
H 0.176 1.909 -1.137
H -1.725 -0.474 -0.814
H -2.143 0.422 1.419
H -1.071 1.801 1.074
H 0.500 -0.261 2.366
H 2.681 -2.554 -0.451

Transition state (Å), 35.0 kcal/mol above it:
C -0.637 0.807 -1.909
C -0.898 0.109 -0.608
C -1.185 0.776 1.440
C -0.208 -0.257 1.516
C 0.132 -0.437 0.200
O 1.289 -0.888 -0.420
C 2.284 -1.399 0.329
O 2.245 -1.615 1.504
H -0.504 0.079 -2.712
H -1.479 1.442 -2.180
H 0.262 1.419 -1.864
H -1.877 -0.325 -0.480
H -2.069 0.785 2.073
H -0.895 1.739 1.051
H 0.080 -0.827 2.383
H 3.139 -1.600 -0.321

Product (Å), at -5.5 kcal/mol:
C -0.395 -0.079 -2.269
C -0.785 0.019 -0.833
C -1.385 0.914 2.040
C -0.303 0.265 1.608
C 0.057 0.130 0.194
O 1.441 0.191 -0.065
C 2.163 -0.890 0.282
O 1.732 -1.894 0.768
H -0.805 -0.984 -2.717
H -0.792 0.766 -2.833
H 0.684 -0.089 -2.391
H -1.838 -0.005 -0.588
H -1.623 0.954 3.092
H -2.053 1.416 1.353
H 0.370 -0.203 2.315
H 3.214 -0.702 0.048

Changing bonds at start, saddle and product (Å; atoms numbered as listed): C2-C3 1.57, 2.17, 3.07


NC(=O)N1CCN=N1 → C/C=N\C(N)=O.N#N (loss of nitrogen)

Reactant (Å):
C -0.318 -1.174 1.658
N 0.200 0.173 2.009
N 0.515 0.788 0.977
N 0.268 0.047 -0.162
C -0.553 -1.115 0.152
C 0.197 0.692 -1.399
N 0.828 1.892 -1.444
O -0.351 0.154 -2.337
H -1.208 -1.377 2.245
H 0.455 -1.889 1.936
H -0.198 -1.990 -0.381
H -1.594 -0.930 -0.117
H 0.687 2.433 -2.275
H 1.086 2.347 -0.588

Transition state (Å), 35.0 kcal/mol above it:
C -0.729 -1.199 1.109
N 0.183 0.232 2.178
N 0.903 0.843 1.574
N 0.824 -0.143 -0.553
C 0.306 -1.282 0.076
C -0.127 0.770 -0.990
N 0.440 1.902 -1.488
O -1.343 0.594 -0.986
H -1.601 -0.597 0.903
H -0.844 -2.041 1.782
H 1.103 -1.973 0.338
H -0.361 -1.788 -0.668
H -0.160 2.688 -1.649
H 1.421 2.049 -1.349

Product (Å), at -42.7 kcal/mol:
C -0.951 -1.430 0.493
N 1.029 0.616 2.736
N 1.588 1.393 2.197
N 0.790 -0.350 -0.920
C 0.392 -1.273 -0.140
C -0.137 0.641 -1.323
N 0.233 1.885 -0.908
O -1.125 0.413 -1.986
H -1.592 -0.571 0.324
H -0.827 -1.600 1.563
H 1.128 -2.041 0.096
H -1.440 -2.311 0.078
H -0.249 2.659 -1.329
H 1.178 2.025 -0.602

Changing bonds at start, saddle and product (Å; atoms numbered as listed): C1-N2 1.48, 2.01, 3.62; N3-N4 1.38, 2.35, 3.66; C5-H12 1.09, 1.12, 2.12; C1-H12 2.20, 1.91, 1.09